Isomers by computed energy, kJ/mol (electronic energies, gas phase; best shapes found)

C/C=C1/CCOP(C#N)[SiH2]1  0
C=C/C(=C/C)[SiH2]P(O)C#N  34 ± 3
C/C=C(/CC=O)[SiH2]P=C=N  116 ± 3
C/C=C1/CC2NC#P(O2)[SiH2]1  135 ± 3

C#CCC/[O+]=C(\O)CSC  0
C#CCCOC(=O)C[SH+]C  19 ± 3
C=C=CC(O)(CSC)[O+]=C  111 ± 3

O/C=N/CCl  0
C=NC(O)Cl  38 ± 1
OC/N=C/Cl  42 ± 1
OC1CN1Cl  188 ± 1

C=C[C@@H]1N[C@](C)(N=C)C[C@H]1C  0
C=C/C=C(\C)CC(C)(N)N=C  39 ± 3
C=NC(C)(N)CC(=C)/C=C\C  56 ± 3

CC1=[O+]CC(O)O1  0
CC(=[OH+])OC1CO1  132 ± 1
CC(=O)/[O+]=C\CO  138 ± 1

CCC(N)(C=O)SC  0
CS[C@@]1(N)[C@H](C)[C@H]1O  73 ± 2
C[SH+][C-](N)C(C)C=O  251 ± 2

CO[C@@H]1[SiH2][C@@]1(C=O)OC  0
COC(=C=O)C([SiH3])OC  2 ± 3
CO[C@@H]1[C]O[SiH2][C@@H]1OC  25 ± 3

C/C=C(/CC)C(=O)C#CCC  0
C=C/C(CC)=C(\O)C#CCC  20 ± 2
C=CC1(CC)C(=O)/C1=C\CC  80 ± 2

F[C@@H]1C=NN[C@@H]1Br  0
FC1(Br)C=NNC1  1 ± 2
FC1(Br)C=[NH+][N-]C1  84 ± 2
FC1(Br)[C]NNC1  151 ± 2

CCC1(C)OCN=C1[SiH3]  0
CC[C@@H]1C[C@@]1([SiH3])/N=C\O  65 ± 3
C=C(CC)/C([SiH3])=N\CO  85 ± 3
C=N/C([SiH3])=C(/CC)CO  86 ± 3